Isomers, calculated energies in kcal/mol (gas phase, no zero-point energy; best shapes found; machine-learned potential, ±0.6 kcal/mol)

isomer,energy
C=CCNC(=O)CN,0.0
NCC1(O)CC=CN1,3.5
NCC1=NCCCO1,4.0
C=CC/N=C(/O)CN,17.7
C=CCN/C(O)=C\N,26.2
C=CC[NH2+]/C([O-])=C/N,45.8

isomer,energy
CNCC(C(C)=O)C(=O)CCl,0.0
CNC/C(C(=O)CCl)=C(/C)O,1.8
C=C(O)C(CNC)/C(O)=C/Cl,18.4
CNC[C@@]1(C(=O)CCl)C[C@H]1O,20.0